Calculated start, saddle point and product (gas phase, no zero-point energy; ±2 kJ/mol)

C=N[Si](C)(C)CN → C[Si]1(C)CNCN1

19
reactant, positions in Å
C -1.739 0.375 1.752
N -0.899 -0.530 1.464
Si 0.275 -0.402 0.178
C -0.177 -1.691 -1.089
C 1.941 -0.743 0.931
C 0.295 1.300 -0.627
N -0.977 1.587 -1.307
H -2.442 0.224 2.572
H -1.819 1.324 1.211
H 0.554 -1.726 -1.899
H -1.158 -1.495 -1.523
H -0.215 -2.676 -0.625
H 1.954 -1.732 1.389
H 2.733 -0.703 0.184
H 2.173 -0.013 1.707
H 1.178 1.384 -1.277
H 0.436 2.042 0.165
H -0.941 2.481 -1.779
H -1.158 0.895 -2.021

19
transition state, 189 kJ/mol above the reactant
C 0.546 -1.845 0.697
N 0.783 -0.530 1.248
Si -0.154 0.504 0.251
C -1.995 0.560 0.552
C 0.522 2.231 0.132
C 0.200 -0.575 -1.335
N 1.124 -1.547 -0.676
H 1.155 -2.623 1.155
H -0.493 -2.187 0.608
H -2.412 -0.443 0.660
H -2.217 1.111 1.466
H -2.516 1.052 -0.272
H 0.426 2.735 1.096
H 1.578 2.224 -0.135
H -0.019 2.823 -0.607
H -0.665 -1.101 -1.740
H 0.724 -0.073 -2.146
H 1.471 -2.306 -1.258
H 1.702 -0.765 0.084

19
product, -47 kJ/mol relative to the reactant
C 0.805 -1.881 0.543
N 0.520 -0.630 1.238
Si -0.229 0.464 0.110
C -2.007 0.832 0.515
C 0.725 2.053 -0.069
C -0.049 -0.727 -1.347
N 1.062 -1.570 -0.868
H 1.672 -2.379 0.975
H -0.062 -2.547 0.651
H -2.556 -0.090 0.707
H -2.087 1.461 1.402
H -2.498 1.353 -0.309
H 0.790 2.577 0.885
H 1.738 1.858 -0.421
H 0.240 2.726 -0.778
H -0.978 -1.292 -1.509
H 0.221 -0.245 -2.286
H 1.133 -2.423 -1.408
H 1.319 -0.295 1.750

Changing bonds at start, saddle and product (Å; atoms numbered as listed): N7–H19 1.01, 1.23, 2.92; C1–N7 3.38, 1.52, 1.47; N2–H19 3.77, 1.50, 1.01


NOCCCCCCl → C=CCCCON.Cl (loss of hydrogen chloride)

20
reactant, positions in Å
N 1.566 -3.140 1.268
O 1.205 -2.488 0.043
C 0.442 -1.336 0.366
C 0.055 -0.680 -0.942
C -0.842 0.538 -0.752
C -0.149 1.700 -0.052
C -0.985 2.961 -0.015
Cl -2.460 2.749 0.978
H 1.238 -4.092 1.142
H 2.579 -3.190 1.230
H 1.040 -0.671 0.995
H -0.447 -1.627 0.933
H 0.961 -0.398 -1.481
H -0.460 -1.423 -1.553
H -1.735 0.258 -0.190
H -1.187 0.878 -1.732
H 0.128 1.430 0.969
H 0.778 1.941 -0.582
H -1.324 3.243 -1.008
H -0.443 3.792 0.426

20
transition state, 252 kJ/mol above the reactant
N 1.032 -3.052 1.530
O 1.095 -2.385 0.261
C 0.228 -1.263 0.307
C 0.227 -0.674 -1.087
C -0.654 0.564 -1.212
C -0.056 1.789 -0.565
C -0.842 2.850 -0.121
Cl -0.905 2.238 2.318
H 0.846 -4.018 1.280
H 1.989 -3.032 1.868
H 0.576 -0.546 1.057
H -0.775 -1.581 0.596
H 1.252 -0.429 -1.376
H -0.122 -1.438 -1.782
H -1.638 0.374 -0.774
H -0.816 0.781 -2.269
H -0.149 1.699 0.682
H 0.993 1.997 -0.743
H -1.919 2.775 -0.090
H -0.407 3.794 0.163

20
product, 65 kJ/mol relative to the reactant
N 0.979 -2.746 1.595
O 1.009 -2.283 0.238
C 0.201 -1.121 0.154
C 0.219 -0.674 -1.290
C -0.625 0.579 -1.524
C -0.094 1.792 -0.826
C -0.833 2.665 -0.136
Cl -0.480 1.404 3.167
H 0.805 -3.741 1.502
H 1.942 -2.663 1.908
H 0.598 -0.348 0.819
H -0.817 -1.352 0.483
H 1.251 -0.484 -1.591
H -0.152 -1.487 -1.913
H -1.660 0.404 -1.222
H -0.639 0.782 -2.597
H -0.431 1.670 1.913
H 0.973 1.974 -0.926
H -1.900 2.526 -0.019
H -0.393 3.547 0.308

Changing bonds at start, saddle and product (Å; atoms numbered as listed): C6–H17 1.09, 1.25, 2.76; C7–Cl8 1.79, 2.52, 3.55; Cl8–H17 2.90, 1.88, 1.28


N=C1C(=O)C2(CC2)OC1O → N=C(C=O)C(=O)C1(O)CC1

17
reactant, positions in Å
N -1.390 1.905 1.830
C -0.811 1.010 1.152
C -0.353 1.084 -0.286
O -0.344 2.071 -0.978
C 0.068 -0.292 -0.622
C 0.077 -0.814 -2.015
C 1.380 -0.542 -1.317
O -0.368 -1.140 0.422
C -0.458 -0.379 1.619
O 0.767 -0.290 2.284
H -1.496 2.742 1.248
H -0.225 -1.844 -2.125
H -0.243 -0.129 -2.785
H 1.938 -1.390 -0.952
H 1.950 0.326 -1.611
H -1.227 -0.849 2.229
H 1.018 -1.173 2.565

17
transition state, 189 kJ/mol above the reactant
N -1.547 1.981 1.668
C -0.856 1.031 1.195
C -0.171 1.041 -0.154
O -0.078 2.018 -0.855
C 0.276 -0.332 -0.484
C 0.106 -0.836 -1.891
C 1.475 -0.564 -1.350
O 0.007 -1.196 0.597
C -0.647 -0.264 1.920
O 0.452 -0.416 2.603
H -1.507 2.772 1.018
H -0.204 -1.865 -1.975
H -0.310 -0.137 -2.601
H 2.086 -1.412 -1.083
H 1.994 0.322 -1.685
H -1.547 -0.810 2.210
H 0.750 -1.039 1.524

17
product, 15 kJ/mol relative to the reactant
N -2.069 1.611 1.372
C -1.042 0.873 1.222
C -0.314 0.792 -0.116
O -0.272 1.800 -0.790
C 0.274 -0.496 -0.562
C 0.462 -0.666 -2.041
C 1.656 -0.424 -1.178
O -0.098 -1.636 0.138
C -0.545 0.222 2.474
O 0.477 -0.421 2.553
H -2.288 2.082 0.491
H 0.291 -1.670 -2.394
H 0.122 0.144 -2.666
H 2.296 -1.262 -0.947
H 2.122 0.550 -1.218
H -1.181 0.428 3.347
H 0.390 -1.632 0.970

Changing bonds at start, saddle and product (Å; atoms numbered as listed): O8–C9 1.42, 1.75, 3.02; O10–H17 0.96, 1.28, 2.00; O8–H17 2.55, 1.20, 0.96